Calculated start, saddle point and product (gas phase, electronic energies; machine-learned potential, ±0.6 kcal/mol)

CCC(F)CC(C)(C)C → CC/C=C/C(C)(C)C.F (loss of hydrogen fluoride)

26
reactant, positions in Å
C -0.69 -0.26 0.16
C -0.16 1.10 -0.25
F 0.18 1.82 0.91
C 0.34 -1.32 0.58
C 1.16 -1.76 -0.64
C -0.42 -2.53 1.11
C 1.28 -0.80 1.67
C -1.15 1.92 -1.04
C -0.61 3.29 -1.41
H -1.39 -0.09 0.99
H -1.28 -0.66 -0.67
H 0.77 1.00 -0.82
H 0.52 -2.20 -1.40
H 1.89 -2.51 -0.34
H 1.71 -0.93 -1.08
H -1.12 -2.91 0.36
H -1.00 -2.26 2.00
H 0.26 -3.33 1.38
H 0.71 -0.43 2.52
H 1.93 -1.60 2.00
H 1.89 0.02 1.31
H -2.07 2.01 -0.45
H -1.40 1.36 -1.94
H 0.28 3.20 -2.02
H -1.35 3.86 -1.97
H -0.36 3.86 -0.51

26
transition state, 58 kcal/mol above the reactant
C -0.62 -0.25 0.10
C -0.17 0.97 -0.42
F -0.48 1.87 1.36
C 0.34 -1.37 0.49
C 1.02 -1.93 -0.76
C -0.47 -2.47 1.17
C 1.41 -0.86 1.47
C -1.03 1.85 -1.25
C -0.62 3.32 -1.23
H -0.78 0.58 1.05
H -1.60 -0.57 -0.24
H 0.88 1.23 -0.35
H 0.28 -2.28 -1.48
H 1.67 -2.77 -0.50
H 1.63 -1.17 -1.25
H -1.23 -2.87 0.49
H -0.97 -2.10 2.06
H 0.18 -3.30 1.46
H 0.95 -0.47 2.37
H 2.08 -1.68 1.74
H 2.01 -0.07 1.03
H -2.07 1.72 -0.95
H -0.94 1.45 -2.27
H 0.41 3.44 -1.57
H -1.26 3.90 -1.88
H -0.69 3.70 -0.21

26
product, 8 kcal/mol relative to the reactant
C -0.36 -0.31 -0.39
C -0.04 0.97 -0.65
F -1.24 1.16 2.18
C 0.52 -1.36 0.24
C 0.84 -2.40 -0.84
C -0.26 -2.04 1.37
C 1.82 -0.78 0.78
C -0.94 1.95 -1.35
C -1.10 3.26 -0.58
H -0.93 0.90 1.34
H -1.34 -0.66 -0.70
H 0.94 1.34 -0.36
H -0.08 -2.83 -1.25
H 1.43 -3.21 -0.42
H 1.40 -1.95 -1.66
H -1.20 -2.46 1.00
H -0.49 -1.34 2.17
H 0.33 -2.86 1.79
H 1.62 -0.03 1.55
H 2.41 -1.58 1.24
H 2.42 -0.33 -0.00
H -1.91 1.49 -1.52
H -0.52 2.16 -2.33
H -0.13 3.73 -0.43
H -1.73 3.95 -1.13
H -1.54 3.09 0.40

Changing bonds at start, saddle and product (Å; atoms numbered as listed): C1–H10 1.09, 1.27, 2.19; C2–F3 1.40, 2.01, 3.08; F3–H10 2.47, 1.36, 0.93